[1,4] hydrogen shift, calculated (gas phase, no zero-point energy; closed-shell steps only)

(reaction energy; kcal/mol)
C=NC1=C(N)CCC1(C)Br → C=[NH+][C-]1C(=N)CCC1(C)Br: +17 ± 1
O=C(Cl)C(=O)C1=NNCC1 → [O-]/C(Cl)=C(/O)C1=CC[NH+]=N1: +43 ± 2
CC#COC(C)C → C/C=[C-]/[O+]=C(C)C: +37 ± 1
C/C=[B-](/C)C#[O+] → C=CB(C)C=O: +9 ± 1
CC1=CN(N)C(=O)C1 → CC1C=[N+]([NH-])C(=O)C1: +23 ± 1
CN(S)C#CN → C[N+]([S-])=C=CN: -2 ± 1
O=C1NC(C(=S)Br)=C1O → [O-]C1=C(C(=S)Br)[NH+]=C1O: +24 ± 1
S=C=C1NC[C@@H]2S[C@H]12 → S[C]C1=NC[C@@H]2S[C@H]12: +32 ± 1
C/C(O)=C(\O)N(C)N → CC(O)/C(O)=[N+](/C)[NH-]: +13 ± 1
C=C(SO)/C(=C/C)OO → C=C(SO)/C(CC)=[O+]/[O-]: +17 ± 1